Calculated relative energies of isomers, kcal/mol (gas phase, no zero-point energy; best shapes found; machine-learned potential)

CC1=C(S)CCCC1 < C[C@]12CCCC[C@H]1S2 < C=C1CCCCC1S < S[C@H]1CCC[C@H]2C[C@H]21 < C=CCC/C(C)=C/S < C=CCCCCC=S
0.0, 0.1 ± 0.6, 3.8 ± 0.6, 13.2 ± 0.6, 24.2 ± 0.6, 26.9 ± 0.6

COCCOC(=O)O < O=C(O)COCCO < COC1COC1(O)O
0.0, 3.9 ± 0.3, 25.2 ± 0.3

C/C=C1/C[C@H](O)[C@H](C)CS1 < CCC(=S)CC(C)(C)C=O < C=C(C)C(O)CC(=S)CC < C=C(C)C(O)C/C(S)=C\C
0.0, 8.8 ± 0.7, 18.0 ± 0.7, 21.7 ± 0.7

CC1(C)COC(=O)O1 < CC1COC(=O)OC1 < C=C(C)COC(=O)O < C=C(CO)CC(=O)O < CC1=COC(O)(O)C1 < C[C@H]1C[C@H]1OC(=O)O < C=C1COC(O)(O)C1
0.0, 10.8 ± 0.3, 11.3 ± 0.3, 17.1 ± 0.3, 19.3 ± 0.3, 19.9 ± 0.3, 23.7 ± 0.3

COC1[C]N2SNCC=C2C1 < COC#CN1SNCC=C1C < COC=C=N/C(C)=C\CN=S < COC#CN(S)/C(C)=C\C=N < COC#C/N=C(\C)CCN=S < COC1=C2N3SNC[C@H]1[C@@]23C
0.0, 10.4 ± 0.8, 20.6 ± 2.1, 21.1 ± 0.8, 26.7 ± 2.1, 36.2 ± 0.8

C[C@H]1N=CC(=O)[C@@]1(C)F < CC1=NC=C(O)C1(C)F < CC1=[NH+]C=C([O-])C1(C)F < C=C/N=C\C(O)=C(/C)F < C[C@H]1N=C=C(O)[C@@]1(C)F
0.0, 9.2 ± 0.6, 21.7 ± 0.6, 29.1 ± 0.6, 69.5 ± 2.1